Easiest reactions found, calculated (gas phase, electronic energies; reactants and products apart; closed-shell steps only; machine-learned potential)

Reactant: CC=C=C(C)N.O=C1CB2C=C21
Product: C/C=C(\C(C)=N)C1(O)CB2C=C21
Barrier: 5.2 ± 0.8 kcal/mol
Reaction energy: -33.8 ± 0.8 kcal/mol

Reactant: CC1OC1=O
Product: CC=O.[C-]#[O+]
Barrier: 29.0 ± 0.2 kcal/mol
Reaction energy: -11.9 ± 0.2 kcal/mol

Reactant: CC1OC1=O
Product: C=CC(=O)O
Barrier: 47.2 ± 0.2 kcal/mol
Reaction energy: -25.8 ± 0.2 kcal/mol

Reactant: COCC(N)F.N=C1C=C1N=O
Product: COC[C@H](F)[NH2+][C@H]1C(=N)/C1=N\[O-]
Barrier: 3.7 ± 2.2 kcal/mol
Reaction energy: -3.9 ± 2.2 kcal/mol

Reactant: COCC(N)F.N=C1C=C1N=O
Product: COC[C@H](F)N[C@H]1C(=N)/C1=N/O
Barrier: 8.1 ± 2.2 kcal/mol
Reaction energy: -35.0 ± 2.2 kcal/mol

Reactant: C=C[C@H]1CC[C@](C)(N)N1
Product: C=CC(N)CCC(C)=N
Barrier: 54.0 ± 0.6 kcal/mol
Reaction energy: 8.5 ± 0.6 kcal/mol

Reactant: C=C[C@H]1CC[C@](C)(N)N1
Product: C=CC1CCC(C)=N1.N
Barrier: 57.1 ± 0.6 kcal/mol
Reaction energy: 6.4 ± 0.6 kcal/mol

Reactant: C=C[C@H]1CC[C@](C)(N)N1
Product: C=CC(CC)NC(C)=N
Barrier: 76.6 ± 0.6 kcal/mol
Reaction energy: 0.8 ± 0.6 kcal/mol

Reactant: C#C[C@]1(C)C[C@@H](N)OCO1
Product: C=C=C(C)CC(N)OC=O
Barrier: 49.5 ± 0.7 kcal/mol
Reaction energy: -13.2 ± 0.7 kcal/mol

Reactant: C#C[C@]1(C)C[C@@H](N)OCO1
Product: C#CC(C)(CC=N)OCO
Barrier: 56.8 ± 0.7 kcal/mol
Reaction energy: 13.9 ± 0.7 kcal/mol

Reactant: C#C[C@]1(C)C[C@@H](N)OCO1
Product: C#CC(C)(/C=C/N)OCO
Barrier: 67.4 ± 0.7 kcal/mol
Reaction energy: 16.6 ± 0.7 kcal/mol

Reactant: C#C[C@]1(C)C[C@@H](N)OCO1
Product: C#CC(=C)CC(N)OCO
Barrier: 73.3 ± 0.7 kcal/mol
Reaction energy: 13.4 ± 0.7 kcal/mol

Reactant: C#C[C@]1(C)C[C@@H](N)OCO1
Product: C#C/C(C)=C\C(N)OCO
Barrier: 84.6 ± 0.7 kcal/mol
Reaction energy: 13.3 ± 0.7 kcal/mol

Reactant: C#C[C@]1(C)C[C@@H](N)OCO1
Product: C#CC(C)(C)OCOC=N
Barrier: 106.7 ± 0.7 kcal/mol
Reaction energy: 13.9 ± 0.7 kcal/mol

Reactant: NC(=O)[C@@H]1C[C@@H](O)C1
Product: N=C(O)[C@@H]1C[C@@H](O)C1
Barrier: 45.3 ± 0.6 kcal/mol
Reaction energy: 11.9 ± 0.6 kcal/mol

Reactant: NC(=O)[C@@H]1C[C@@H](O)C1
Product: C=CC(N)=O.C=CO
Barrier: 59.9 ± 2.1 kcal/mol
Reaction energy: 20.1 ± 0.6 kcal/mol

Reactant: NC(=O)[C@@H]1C[C@@H](O)C1
Product: NC(=O)C1C=CC1.O
Barrier: 74.3 ± 0.6 kcal/mol
Reaction energy: 18.8 ± 0.6 kcal/mol

Reactant: NC(=O)[C@@H]1C[C@@H](O)C1
Product: CC(CC=O)C(N)=O
Barrier: 77.3 ± 0.6 kcal/mol
Reaction energy: -15.3 ± 0.6 kcal/mol

Reactant: NC(=O)[C@@H]1C[C@@H](O)C1
Product: N=C=O.OC1CCC1
Barrier: 88.4 ± 0.6 kcal/mol
Reaction energy: 17.6 ± 0.6 kcal/mol

Reactant: CC[C@H](N)[C@@](C)(Br)C(=S)OC
Product: CCC=N.CO/C(S)=C(/C)Br
Barrier: 42.0 ± 0.8 kcal/mol
Reaction energy: 37.0 ± 0.8 kcal/mol

Reactant: CC[C@H](N)[C@@](C)(Br)C(=S)OC
Product: CC[C@H](N)[C@]1(C)S[C@]1(Br)OC
Barrier: 53.0 ± 0.8 kcal/mol
Reaction energy: 11.8 ± 0.8 kcal/mol

Reactant: CC[C@H](N)[C@@](C)(Br)C(=S)OC
Product: CC.COC(=S)C(C)(Br)C=N
Barrier: 106.6 ± 0.8 kcal/mol
Reaction energy: 20.2 ± 0.8 kcal/mol

Reactant: NCC(=O)N1COCS1
Product: NC/C(O)=N/COC=S
Barrier: 58.8 ± 0.6 kcal/mol
Reaction energy: -0.1 ± 0.7 kcal/mol

Reactant: NCC(=O)N1COCS1
Product: N/C=C(/O)N1COCS1
Barrier: 67.3 ± 0.6 kcal/mol
Reaction energy: 18.7 ± 0.6 kcal/mol

Reactant: NCC(=O)N1COCS1
Product: C1=NSCO1.NCC=O
Barrier: 70.9 ± 0.6 kcal/mol
Reaction energy: 20.1 ± 0.7 kcal/mol